Computed reactant, transition state and product (electronic energies, gas phase; ±3 kJ/mol)

[CH2+]c1ccc(C(N)=O)cc1 → [CH2+]c1ccc(C(=N)O)cc1 ([1,3] hydrogen shift)

18
reactant, positions in Å
C -0.7 -0.7 1.3
C -1.1 -0.3 0.0
C -0.2 0.4 -0.8
C 1.1 0.7 -0.4
C 1.5 0.3 0.9
C 0.6 -0.4 1.7
C 1.0 -0.8 3.0
C -0.6 0.9 -2.2
N -1.5 0.2 -2.9
O -0.1 2.0 -2.5
H -1.4 -1.2 1.9
H -2.1 -0.5 -0.3
H 1.7 1.3 -1.0
H 2.5 0.6 1.2
H 0.4 -1.3 3.6
H 2.0 -0.5 3.3
H -1.7 -0.8 -2.6
H -1.7 0.5 -3.8

18
transition state, 206 kJ/mol above the reactant
C -0.6 -0.8 1.3
C -1.1 -0.5 0.0
C -0.2 0.3 -0.8
C 1.0 0.8 -0.4
C 1.5 0.4 0.9
C 0.6 -0.4 1.7
C 1.1 -0.7 3.0
C -0.7 0.7 -2.1
N -1.6 0.2 -2.9
O -0.1 1.7 -2.8
H -1.3 -1.4 1.9
H -2.1 -0.8 -0.3
H 1.6 1.4 -1.1
H 2.4 0.7 1.2
H 0.5 -1.3 3.6
H 2.1 -0.4 3.3
H -2.3 -0.5 -2.7
H -1.0 1.2 -3.6

18
product, 48 kJ/mol relative to the reactant
C -0.7 -0.8 1.3
C -1.1 -0.5 0.0
C -0.3 0.3 -0.8
C 1.0 0.7 -0.4
C 1.4 0.4 0.8
C 0.6 -0.4 1.7
C 1.1 -0.7 2.9
C -0.8 0.6 -2.2
N -1.7 0.1 -2.8
O -0.1 1.6 -2.7
H -1.3 -1.4 1.9
H -2.1 -0.8 -0.3
H 1.5 1.3 -1.1
H 2.4 0.7 1.2
H 0.5 -1.3 3.6
H 2.0 -0.4 3.3
H -2.2 -0.7 -2.3
H -0.4 1.8 -3.6

Bond lengths, start to saddle to product (Å; atoms in order): N9-H18 1.01, 1.34, 2.30; O10-H18 2.52, 1.33, 0.97


C=N/C(=C\C(C)F)CF → C/N=C(\C=C(\C)F)CF ([1,5] hydrogen shift)

18
reactant, positions in Å
C -1.8 -1.3 0.9
N -1.6 -1.1 -0.3
C -0.9 0.1 -0.7
C 0.3 0.5 -0.2
C 1.1 -0.3 0.7
C 2.6 -0.1 0.5
F 0.8 0.0 2.0
C -1.7 0.9 -1.6
F -1.0 2.0 -2.1
H -2.3 -2.3 1.2
H -1.6 -0.6 1.7
H 0.7 1.4 -0.6
H 0.9 -1.4 0.6
H 2.9 0.9 0.6
H 2.9 -0.4 -0.5
H 3.2 -0.7 1.2
H -2.6 1.3 -1.2
H -2.0 0.3 -2.5

18
transition state, 145 kJ/mol above the reactant
C -1.0 -1.5 0.8
N -1.6 -0.8 -0.2
C -1.1 0.3 -0.6
C 0.3 0.6 -0.3
C 0.9 -0.0 0.7
C 2.4 -0.2 0.7
F 0.5 0.3 2.0
C -1.8 1.0 -1.7
F -1.0 2.0 -2.3
H -1.2 -2.6 0.8
H -1.1 -1.1 1.8
H 0.8 1.1 -1.1
H 0.3 -1.2 0.6
H 2.9 0.8 1.0
H 2.8 -0.4 -0.3
H 2.7 -0.9 1.4
H -2.7 1.6 -1.2
H -2.2 0.3 -2.4

18
product, -8 kJ/mol relative to the reactant
C -1.2 -1.8 0.8
N -1.8 -0.8 -0.0
C -1.0 0.0 -0.6
C 0.4 0.2 -0.6
C 1.1 0.3 0.6
C 2.6 0.5 0.7
F 0.5 0.3 1.8
C -1.8 1.0 -1.6
F -0.9 1.9 -2.1
H -1.7 -2.8 0.7
H -1.3 -1.5 1.9
H 1.0 0.3 -1.5
H -0.1 -2.0 0.7
H 2.8 1.5 1.2
H 3.1 0.5 -0.2
H 3.0 -0.2 1.4
H -2.5 1.5 -1.0
H -2.2 0.4 -2.4

Changing bonds at start, saddle and product (Å; atoms numbered as listed): C5-H13 1.09, 1.39, 2.63; C1-H13 2.71, 1.37, 1.09